Calculated reactions (gas phase, electronic energies; relative to separate molecules; closed-shell steps only; machine-learned potential)

CNC(O)N=C1CC1
→ C=N.O/C=N/C1CC1: Ea = 142 ± 2 kJ/mol
→ CNC=O.N=C1CC1: Ea = 184 ± 2 kJ/mol
→ C=C(C)/N=C(/O)NC: Ea = 200 ± 2 kJ/mol
→ C/N=C\N=C1CC1.O: Ea = 212 ± 2 kJ/mol
→ C/N=C/O.N=C1CC1: Ea = 246 ± 2 kJ/mol
→ C/N=C/N=C1CC1.O: Ea = 251 ± 2 kJ/mol

---

C=CCC(O)(C=C)SC
→ C=CCC(=O)C=C.CS: Ea = 185 ± 3 kJ/mol
→ C=CCC/C=C(\O)SC: Ea = 198 ± 3 kJ/mol
→ CS[C@@]1(O)C[C@H]2CC[C@H]21: Ea = 215 ± 9 kJ/mol
→ C=C=C(O)SC.C=CC: Ea = 306 ± 3 kJ/mol
→ CS[C@@]1(O)C=CC[C@@H]1C: Ea = 306 ± 3 kJ/mol
→ C=CC1(SC)CCCO1: Ea = 323 ± 3 kJ/mol
→ C=C=C(CC=C)SC.O: Ea = 325 ± 3 kJ/mol

---

CCC(C)C(=N)NN
→ C/C=C(\N)NN.C=C: Ea = 268 ± 2 kJ/mol
→ CCC(C)=C=N.NN: Ea = 354 ± 2 kJ/mol
→ CCCC.N#CNN: Ea = 448 ± 2 kJ/mol

---

CNC#CO[C@@H](C)C[C@H](C)O
→ C/C=C/C(C)O.CNC=C=O: Ea = 130 ± 3 kJ/mol
→ C=CCC(C)O.CNC=C=O: Ea = 134 ± 3 kJ/mol
→ CN[C][C@H]1O[C@@H](C)C[C@]1(C)O: Ea = 187 ± 9 kJ/mol
→ C=[NH+]/[C-]=C/O[C@@H](C)C[C@H](C)O: Ea = 204 ± 3 kJ/mol
→ C/N=C\[C]O[C@@H](C)C[C@H](C)O: Ea = 301 ± 3 kJ/mol

---

C=C=C1C=C(N=O)C1
→ C=C=C=CC(=C)N=O: Ea = 151 ± 2 kJ/mol
→ C=C=C1[C@@H]2/C(=N/O)[C@H]12: Ea = 267 ± 9 kJ/mol
→ C#CC1=CC(N=O)C1: Ea = 336 ± 2 kJ/mol
→ C=CC1=CC(N=O)=C1: Ea = 343 ± 9 kJ/mol

---

C[C@@H]1C[C@@]1(O)PO
→ CCC/C(O)=[PH+]/[O-]: Ea = 189 ± 2 kJ/mol
→ CC1C/C1=P\O.O: Ea = 270 ± 2 kJ/mol
→ CC(C)C(=O)PO: Ea = 292 ± 2 kJ/mol

---

FC1CCCCC1=S
→ F.S=C1C=CCCC1: Ea = 257 ± 2 kJ/mol
→ C=CCCC(F)C=S: Ea = 290 ± 2 kJ/mol
→ F/C=C/CCCC=S: Ea = 304 ± 9 kJ/mol
→ F[C@@H]1[C@@H]2CCC[C@]12S: Ea = 310 ± 2 kJ/mol
→ FCC1CCCC1=S: Ea = 410 ± 2 kJ/mol

---

NN1CCCCC1Cl
→ Cl.NN1C=CCCC1: Ea = 116 ± 2 kJ/mol
→ CCCC/C(Cl)=N\N: Ea = 354 ± 9 kJ/mol

---

OC/C=C(\CF)C1(O)CN1F
→ C=NC(O)(F)/C(=C/CO)CF: Ea = 97 ± 3 kJ/mol

---

CC(C)CN=S
→ C=CC.C=NS: Ea = 160 ± 9 kJ/mol
→ CC(C)/C=[NH+]/[S-]: Ea = 192 ± 9 kJ/mol
→ CC(C)/C=N/S: Ea = 216 ± 9 kJ/mol

---

C/C=C/N1CO1.N=C1CC=CO1
→ C[C@@H]1C=NCO[C@H]2CC(=N)O[C@@H]12: Ea = 89 ± 9 kJ/mol
→ C=C[C@@H]([C@H]1COC(=N)C1)N1CO1: Ea = 153 ± 4 kJ/mol

---

B[C@@]1(C)C[C@H](CC)C(=O)O1
→ [BH3-]CC1=[O+]C(=O)C(CC)C1: Ea = 105 ± 3 kJ/mol
→ C=C1[BH2-][OH+]C(=O)C(CC)C1: Ea = 162 ± 3 kJ/mol
→ BC1(C)CC=C(O)O1.C=C: Ea = 295 ± 3 kJ/mol
→ BC(C)(O)CC(=C=O)CC: Ea = 329 ± 3 kJ/mol
→ BC1(C)CC(CC)=C(O)O1: Ea = 335 ± 3 kJ/mol